Isomers by computed energy, kcal/mol (electronic energies, gas phase; best shapes found; machine-learned potential, ±0.4 kcal/mol)

isomer,energy
CC(C=O)C[SiH3],0.0
C/C(=C/[SiH3])CO,10.1
C[C@@H]1[C@H](O)[C@@H]1[SiH3],17.4
CC(C=[SiH2])CO,30.4